Ring opening: 12 computed examples (gas phase, no zero-point energy; machine-learned potential)

(reaction energy, barrier; kcal/mol)
C/C=C/CCC1C=C1O | C/C=C/CC/C=C\[C]O | 5.6 ± 0.4 | 28.8 ± 0.4
O[C@H]1C2=C([C@H](F)S)O[C@H]21 | O=C(C1=C[C@H]1O)[C@H](F)S | -47.0 ± 0.7 | 19.8 ± 0.7
CCN1NO1 | CC[N+](=N)[O-] | -48.3 ± 0.4 | 27.6 ± 2.1
CNC1(F)CN1C | [CH2-]/[N+](C)=C(/F)NC | 29.9 ± 0.5 | 45.2 ± 0.5
C[SiH2]N(O)C1=CN1 | C[SiH2]N(O)[C]C=N | -28.4 ± 0.5 | 10.1 ± 0.5
Br[C@]1([C@@H]2C=CC2)CO1 | C=C/C=C/C1(Br)CO1 | -10.8 ± 0.6 | 34.7 ± 0.6
N/C(Cl)=C1/C=NC1S | NC(Cl)=C=C/N=C/S | 10.3 ± 0.6 | 36.9 ± 0.6
CCC1(C)C=C1PS | CC/C(C)=C\C#[PH]S | 17.2 ± 0.6 | 28.3 ± 0.6
N#CC1(Br)C=NNS1 | N#C/C(Br)=C\N=[NH+]/[S-] | 12.6 ± 0.6 | 30.9 ± 0.6
N#CC[C@H](F)[C@@]1(N)NC[SiH2]1 | N#CCC(F)/C(N)=[NH+]/C[SiH2-] | 31.3 ± 0.7 | 41.5 ± 0.8
CNC1(C)CN1C(C)=N | [CH2-]/[N+](C(C)=N)=C(/C)NC | 31.6 ± 0.6 | 42.8 ± 0.6
SS/N=C1\SCC2=C1OC2 | C=C1CS/C(=N\SS)C1=O | -37.8 ± 0.7 | 25.1 ± 0.7